Addition, calculated (gas phase, no zero-point energy; relative to separate molecules; closed-shell steps only; machine-learned potential)

barrier, reaction energy in kJ/mol
Cl.Clc1ccc(C2C=CCC2)cc1 | Clc1ccc([C@@H]2CC[C@H](Cl)C2)cc1 | 142 ± 4 | -77 ± 4
FC(F)(F)OC1C=CCC1.Oc1ccccc1 | OC1=CC=C[C@@H]([C@@H]2C=C(OC(F)(F)F)CC2)C1 | 225 ± 5 | 41 ± 5
O.SC1C=CCC1 | O[C@@H]1CC[C@@H](S)C1 | 233 ± 2 | -41 ± 2
C1=CC(C2CC2)CC1.CC(=O)O | CC(=O)O[C@@H]1CC[C@@H](C2CC2)C1 | 143 ± 2 | -61 ± 2
C#N.CSC1C=CCC1 | C=N[C@@H]1C=CC[C@H]1SC | 187 ± 3 | -6 ± 3
F.N#Cc1ccc(C2C=CCC2)cc1 | N#Cc1ccc([C@@H]2CCC[C@H]2F)cc1 | 196 ± 4 | -51 ± 4
C1=CCC=C1.C1=CCCC1 | C1=C[C@@H]([C@@H]2C=CCC2)CC1 | 158 ± 2 | -83 ± 2
C=P(C)(C)C.NC1C=CCC1 | C=P(C)(C)C[C@@H]1CCC[C@@H]1N | 136 ± 3 | -88 ± 3
F.Fc1ccc(C2C=CCC2)cc1 | Fc1ccc([C@@H]2CCC[C@H]2F)cc1 | 206 ± 4 | -53 ± 4
C1=CC(C2CC2)CC1.C=CO | C[C@@H](O)[C@H]1C=CC[C@@H]1C1CC1 | 161 ± 2 | -99 ± 2